Calculated reactions, lowest barriers found (electronic energies, gas phase; relative to separate molecules; products apart, ions in contact; closed-shell steps only; from a machine-learned potential)

Reactions of C=C/C=C/N=N.NC1(Cl)CCP1

| product | reaction energy (eV) | barrier (eV) |
|---|---|---|
| C=CC/C=N\NP1CCC1(N)Cl | -1.27 ± 0.04 | 1.41 ± 0.04 |


Reactions of C=CP(CC)C(=S)SN

| product | reaction energy (eV) | barrier (eV) |
|---|---|---|
| C/C=P/C(=S)SN.C=C | 1.28 ± 0.03 | 2.30 ± 0.03 |
| CCP1CCNSC1=S | -0.41 ± 0.03 | 2.63 ± 0.03 |
| CCP1C(=S)SNC1C | -0.56 ± 0.03 | 2.74 ± 0.03 |
| C=CP(CC)SC(N)=S | -0.96 ± 0.03 | 2.94 ± 0.03 |


Reactions of CC(Cl)=C=NN(C)C

| product | reaction energy (eV) | barrier (eV) |
|---|---|---|
| C=NC.CC(Cl)C#N | -1.11 ± 0.02 | 1.27 ± 0.03 |


Reactions of C=[OH+]

| product | reaction energy (eV) | barrier (eV) |
|---|---|---|
| C#[O+].[H][H] | 1.42 ± 0.01 | 3.78 ± 0.01 |


Reactions of C[C@H]1OC[C@@]1(N)F

| product | reaction energy (eV) | barrier (eV) |
|---|---|---|
| CC1OCC1=N.F | 0.70 ± 0.02 | 2.08 ± 0.02 |
| CC1OC=C1N.F | 1.07 ± 0.02 | 2.34 ± 0.02 |
| C=CC(N)(F)CO | -0.38 ± 0.02 | 2.78 ± 0.02 |
| C/C=C(/N)F.C=O | 0.63 ± 0.02 | 3.02 ± 0.09 |
| CC1=C(F)CO1.N | 1.40 ± 0.02 | 3.70 ± 0.02 |


Reactions of CC1=CC=C=C1C#N

| product | reaction energy (eV) | barrier (eV) |
|---|---|---|
| CC1=C(C#N)C#CC1 | 0.55 ± 0.09 | 2.23 ± 0.09 |
| C=C1C=CC=C1C#N | -3.07 ± 0.09 | 2.67 ± 0.09 |


Reactions of CC(=C=C1SC1=S)C(C)(C)C

| product | reaction energy (eV) | barrier (eV) |
|---|---|---|
| C=C(C#CC(=S)S)C(C)(C)C | -0.43 ± 0.03 | 1.50 ± 0.03 |


Reactions of COCC(=O)C(=O)CC(N)=O

| product | reaction energy (eV) | barrier (eV) |
|---|---|---|
| COCC1(O)OC(N)=CC1=O | 0.12 ± 0.03 | 1.94 ± 0.03 |
| COCC1(O)NC(=O)CC1=O | -0.37 ± 0.03 | 2.00 ± 0.03 |
| COCC(=O)C(=O)CC(=N)O | 0.59 ± 0.03 | 2.18 ± 0.03 |
| COCC1(O)OC(=N)CC1=O | 0.35 ± 0.03 | 2.35 ± 0.03 |
| COCC(=O)/C(O)=C\C(N)=O | 0.32 ± 0.03 | 2.96 ± 0.03 |
| COCC(=O)C(=O)C=C=O.N | 1.22 ± 0.03 | 3.09 ± 0.03 |
| COCC(=O)C(C)=O.N=C=O | 0.66 ± 0.03 | 3.54 ± 0.03 |


Reactions of N=C(OCS)OCSS

| product | reaction energy (eV) | barrier (eV) |
|---|---|---|
| C=S.NC(=O)OCSS | -0.22 ± 0.03 | 1.43 ± 0.03 |
| C=S.N=C(O)OCSS | 0.72 ± 0.03 | 2.08 ± 0.03 |
| C=S.O=C(NS)OCS | 0.58 ± 0.03 | 3.43 ± 0.03 |
| C=S.N=C(OS)OCS | 1.85 ± 0.03 | 3.61 ± 0.03 |


Reactions of C=CC1=CB1.OC1=C2CCB12

| product | reaction energy (eV) | barrier (eV) |
|---|---|---|
| OC1=C2CC=C3BC3B1CC2 | -2.69 ± 0.03 | -0.04 ± 0.03 |
| C=CC1=[BH-]C1C1=C(O)[B+]CC1 | -1.13 ± 0.04 | 0.44 ± 0.03 |


Reactions of CC(/C=N/CS)C(C)(C)C

| product | reaction energy (eV) | barrier (eV) |
|---|---|---|
| CC(/C=[NH+]/C[S-])C(C)(C)C | 0.90 ± 0.03 | 1.39 ± 0.03 |
| C/C=C\NCS.C=C(C)C | 1.05 ± 0.03 | 2.59 ± 0.03 |


Reactions of C=C(C)CC(=O)C(=O)CS(C)(=O)=O

| product | reaction energy (eV) | barrier (eV) |
|---|---|---|
| C=C(C)CC1(O)OS(C)(=O)=CC1=O | 1.02 ± 0.04 | 1.99 ± 0.04 |
| C=C(C)CC1(O)OS(=C)(=O)CC1=O | 1.83 ± 0.04 | 2.20 ± 0.04 |
| CC1=CC(=O)C(O)(CS(C)(=O)=O)C1 | -0.74 ± 0.04 | 2.33 ± 0.04 |
| C=C(C)CC(=O)/C(O)=C\S(C)(=O)=O | 0.43 ± 0.04 | 2.89 ± 0.04 |
| C=C1COC(C(=O)CS(C)(=O)=O)C1 | 0.18 ± 0.04 | 3.26 ± 0.10 |